Computed barriers for different R in [R]c1ccccc1 with hydrogen bromide (addition) (electronic energies, gas phase; relative to separate molecules; lowest routes found; ±0.03 eV)

R = dimethylphosphino: Br.CP(C)c1ccccc1 → CP(C)C1=CC=CCC1Br

| R | barrier (eV) | reaction energy (eV) |
|---|---|---|
| trimethylsilyl | 1.69 | 0.48 |
| tert-butyl | 1.70 | 0.50 |
| cyclopropyl | 1.75 | 0.49 |
| phenyl | 1.77 | 0.50 |
| dimethylphosphino | 1.78 | 0.47 |
| dihydroxyboryl | 1.78 | 0.48 |
| carboxymethyl | 1.79 | 0.42 |
| hydroxymethyl | 1.80 | 0.47 |
| propynyl | 1.89 | 0.50 |
| ethynyl | 1.94 | 0.52 |
| trifluoromethyl | 2.01 | 0.56 |
| difluoromethyl | 2.03 | 0.49 |